Calculated reaction energies (electronic energies, gas phase; products apart; closed-shell steps only; from a machine-learned potential, ±2 kJ/mol)

# CC#CCC(F)CO
1. CC#C/C=C\CO.F; ΔE 61 kJ/mol  (loss of hydrogen fluoride)
2. CC#C/C=C/CO.F; ΔE 58 kJ/mol  (loss of hydrogen fluoride)
3. C/C=C1\CC(F)CO1; ΔE -89 kJ/mol
4. CC#CC/C=C\O.F; ΔE 46 kJ/mol  (loss of hydrogen fluoride)
5. C=C(F)CC#CC.O; ΔE 52 kJ/mol  (loss of water)
6. CC1=CCC(F)CO1; ΔE -112 kJ/mol